Lowest calculated barriers found (gas phase, electronic energies; reactants and products apart; closed-shell steps only)

C=C1NCC(CC)C1=O
- CCC1CN=C(C)C1=O: barrier 283 ± 3 kJ/mol, ΔE -33 ± 3 kJ/mol  ([1,3] hydrogen shift)
- C[C@@H]1[C@H]2CN[C@]1(C)C2=O: barrier 310 ± 9 kJ/mol, ΔE 74 ± 3 kJ/mol
- C=C(C=O)N/C=C\CC: barrier 325 ± 3 kJ/mol, ΔE 63 ± 3 kJ/mol
- C=CNCC(=C=O)CC: barrier 337 ± 3 kJ/mol, ΔE 107 ± 3 kJ/mol
- C=C1N2C[C@@H](CC)[C@@]12O: barrier 414 ± 3 kJ/mol, ΔE 228 ± 3 kJ/mol
- C=NC(=C)C(=O)CCC: barrier 480 ± 3 kJ/mol, ΔE 76 ± 3 kJ/mol
NC/C(=N/S)C(=S)ON=C=S
- ON=C=S.S=C1NC/C1=N/S: barrier 160 ± 3 kJ/mol, ΔE 55 ± 3 kJ/mol
- S=C=NOC1(S)NC/C1=N/S: barrier 171 ± 3 kJ/mol, ΔE 61 ± 3 kJ/mol
- NCC1=NSC1(S)ON=C=S: barrier 174 ± 3 kJ/mol, ΔE 46 ± 3 kJ/mol
- NCC(=C=S)N(S)C(=S)N=O: barrier 239 ± 3 kJ/mol, ΔE 104 ± 3 kJ/mol  ([3,3] sigmatropic shift)
COCOB(C#N)PC
- C=[O+][B-](C#N)(OC)PC: barrier 139 ± 3 kJ/mol, ΔE 57 ± 3 kJ/mol  ([1,3] shift of a group)
- C=P.COCOBC#N: barrier 211 ± 3 kJ/mol, ΔE 169 ± 3 kJ/mol
- COC[OH+]/[B-](C#N)=P/C: barrier 261 ± 3 kJ/mol, ΔE 182 ± 3 kJ/mol  ([1,3] hydrogen shift)
- COCO/[B-](C#[NH+])=P/C: barrier 341 ± 9 kJ/mol, ΔE 178 ± 3 kJ/mol  ([1,4] hydrogen shift)
- C=O.COB(C#N)PC: barrier 349 ± 3 kJ/mol, ΔE 64 ± 3 kJ/mol  (loss of formaldehyde)
C=C(C)C(C)/C=C/C
- C=C1C[C@@H](C)C[C@@H]1C: barrier 284 ± 8 kJ/mol, ΔE -63 ± 1 kJ/mol
COC(SC)/C(S)=C/C(C)C
- C=S.CO/C=C(\S)CC(C)C: barrier 167 ± 3 kJ/mol, ΔE 116 ± 3 kJ/mol
- C=O.CS/C=C(\S)CC(C)C: barrier 195 ± 3 kJ/mol, ΔE 40 ± 3 kJ/mol  (loss of formaldehyde)
- C.C/C=C\C(=S)C(OC)SC: barrier 281 ± 3 kJ/mol, ΔE 81 ± 3 kJ/mol  (loss of methane)
- CC(C)/C=C(\S)C=O.CSC: barrier 311 ± 3 kJ/mol, ΔE -5 ± 3 kJ/mol
- CC(C)/C=C(\S)C=S.COC: barrier 326 ± 3 kJ/mol, ΔE 101 ± 3 kJ/mol
C=CC(BN)C(C)C
- CC(C)/C=C/CBN: barrier 113 ± 3 kJ/mol, ΔE -8 ± 2 kJ/mol  ([1,3] shift of a group)
- B=N.C/C=C/C(C)C: barrier 209 ± 2 kJ/mol, ΔE 126 ± 2 kJ/mol
- C/C=C/BN.C=CC: barrier 230 ± 2 kJ/mol, ΔE 86 ± 2 kJ/mol  (loss of propene)
- C=C.CC(C)=CBN: barrier 319 ± 2 kJ/mol, ΔE 79 ± 2 kJ/mol  (loss of ethylene)
- B=N.C=CCC(C)C: barrier 355 ± 2 kJ/mol, ΔE 134 ± 2 kJ/mol
- CC(C)C1BNCC1: barrier 372 ± 2 kJ/mol, ΔE -40 ± 2 kJ/mol
CP(F)N1CN1.NCC=O
- CP(F)N1CN1C(O)CN: barrier 118 ± 3 kJ/mol, ΔE -74 ± 3 kJ/mol  (addition)
CCC/C(F)=C(/C)Cl
- C=C.C=C(F)C(C)Cl: barrier 259 ± 2 kJ/mol, ΔE 117 ± 2 kJ/mol  (loss of ethylene)
- CCC=C=C(C)Cl.F: barrier 313 ± 2 kJ/mol, ΔE 108 ± 2 kJ/mol  (loss of hydrogen fluoride)
- C=C=C(F)CCC.Cl: barrier 324 ± 2 kJ/mol, ΔE 147 ± 2 kJ/mol  (loss of hydrogen chloride)
- CCC/C(Cl)=C(/C)F: barrier 348 ± 2 kJ/mol, ΔE -1 ± 2 kJ/mol
- CC1=C(F)CCC1.Cl: barrier 358 ± 3 kJ/mol, ΔE 5 ± 2 kJ/mol  (loss of hydrogen chloride)
O=[N+]([O-])c1cccc2ccccc12
- [O-][N+]1=C2c3ccccc3C=CC2O1: barrier 229 ± 4 kJ/mol, ΔE 176 ± 4 kJ/mol  (ring closure (ring of 4))
- O=NOc1cccc2ccccc12: barrier 246 ± 4 kJ/mol, ΔE -7 ± 4 kJ/mol  ([1,2] shift of a group)
c1ccc2c(C3CC3)cccc2c1
- C=CCc1cccc2ccccc12: barrier 278 ± 9 kJ/mol, ΔE -20 ± 2 kJ/mol
- C=C(C)c1cccc2ccccc12: barrier 300 ± 9 kJ/mol, ΔE -33 ± 2 kJ/mol
- C=C/C=C1\CC=Cc2ccccc21: barrier 324 ± 9 kJ/mol, ΔE 51 ± 2 kJ/mol
O=C(O)Cc1cccc2ccccc12
- Cc1cccc2ccccc12.O=C=O: barrier 313 ± 2 kJ/mol, ΔE -27 ± 2 kJ/mol  (loss of carbon dioxide)
COCc1cccc2ccccc12
- C=C1CC=Cc2ccccc21.C=O: barrier 252 ± 2 kJ/mol, ΔE 130 ± 2 kJ/mol  (loss of formaldehyde)
- C.O=Cc1cccc2ccccc12: barrier 376 ± 9 kJ/mol, ΔE -16 ± 2 kJ/mol  (loss of methane)